Isomers, calculated energies in kcal/mol (gas phase, electronic energies; best shapes found)

isomer,energy
C=COC(C#N)(CC)N(C)S,0.0
C=COC(C#N)(CC)[NH+](C)[S-],13.4 ± 0.8
CCC(=C=NCC=O)N(C)S,15.0 ± 0.8
C=COC1(CC)[C]NSN1C,35.4 ± 0.8

isomer,energy
C=C(C)[C@H]1[C@@H]2[C@H](C(C)=O)[C@H]12,0.0
C=C(C)[C@@H]1[C@H]2[C@@H](CC=O)[C@@H]12,8.7 ± 0.4
C=C(C)[C@@H]1[C@H]2/C(=C\CO)[C@@H]12,23.3 ± 0.4
CC(C)=CC1=C[C@@H]1[C@@H]1CO1,26.7 ± 0.4
C=C(C)[C@@H]1[C@@H]2[C@H]1[C@@H]2[C@@H]1CO1,28.4 ± 0.4

isomer,energy
N=C[C@@]12C=N[C@@H](CC1=O)O2,0.0
C=NC1CC(O)=C(C#N)O1,2.9 ± 0.7
C=NC1CC(=O)C(=C=N)O1,18.8 ± 0.7
C=N[C@@H]1CC(=O)[C@]2(C=N2)O1,29.6 ± 0.7
C=C1OCN=COC1=C=N,35.1 ± 0.7
C=[NH+]C1CC([O-])=C(C#N)O1,39.2 ± 0.7

isomer,energy
[C-]#[N+]CC/C=N\C=C,0.0
C1=NC2CC2=NCC1,6.5 ± 0.6
C1=N[C@@]23C[C@@H]2N3CC1,23.5 ± 0.6

isomer,energy
C=C/C=C\C,0.0
C=CC1CC1,9.7 ± 0.2
CC1[C@@H]2C[C@@H]12,26.3 ± 0.2

isomer,energy
C=C1S[C@@H]2CO[C@]12CF,0.0
C=C=C(CF)OCC=S,17.7 ± 0.6
C#C[C@@]1(CF)OC[C@H]1S,19.6 ± 0.6
C#CC(CF)OCC=S,21.1 ± 0.6
FCC1=C=COCC1S,21.3 ± 0.6
C#CC(C=S)(CF)OC,23.0 ± 0.6
C#C/C(CF)=[O+]\CC[S-],57.2 ± 2.1

isomer,energy
CC/N=C1\CCOC(=O)C1C,0.0
CC/N=C(\CCO)C(C)=C=O,28.1 ± 0.8
CC/N=C1\CCOC1(C)[C]O,67.6 ± 0.8

isomer,energy
FCC1=C(F)N(CF)CCC1,0.0
C=CCC(CF)/C(F)=N/CF,13.2 ± 0.8
C=CC/C(CF)=C(/F)NCF,17.4 ± 0.8
C=N/C(F)=C(/CF)CCCF,18.9 ± 0.8

isomer,energy
CC1=C(C)C(C)(Cl)S1,0.0
C=C=C(C)C(C)(S)Cl,20.3 ± 0.6
C=[C-]/C(C)=C(\C)[SH+]Cl,46.3 ± 0.6

isomer,energy
CS/C=C/C=C/[Si](C)(C)C,0.0
CS/C=C\C=C\[Si](C)(C)C,1.1 ± 0.7
CS[C@@H]1[C@@H]2[C@H]1[C@@H]2[Si](C)(C)C,32.6 ± 0.7